Calculated reactions, lowest barriers found (gas phase, electronic energies; products apart; closed-shell steps only; from a machine-learned potential)

C[C@H](C[C@@H](P)CS)[C@](N)(P)S
→ C[C@H](C[C@@H](P)CS)[C@]([NH3+])(P)[S-]: Ea = 140 ± 3 kJ/mol   reaction energy +79 ± 3 kJ/mol
→ C[C@H](C[C@@H](P)CS)C(N)=P.S: Ea = 164 ± 3 kJ/mol   reaction energy +44 ± 3 kJ/mol
→ C[C@H](C[C@@H](P)CS)C(=N)S.P: Ea = 221 ± 3 kJ/mol   reaction energy +52 ± 3 kJ/mol
→ C=C(P)C[C@@H](C)[C@](N)(P)S.S: Ea = 308 ± 3 kJ/mol   reaction energy +74 ± 3 kJ/mol
NC1=C(Cl)C=CSC1
→ C=C(N)/C(Cl)=C\C=S: Ea = 138 ± 2 kJ/mol   reaction energy +86 ± 2 kJ/mol
→ NC1=CSCC=C1Cl: Ea = 210 ± 2 kJ/mol   reaction energy +21 ± 2 kJ/mol
→ NC1=C(Cl)CC=[S+][CH-]1: Ea = 234 ± 2 kJ/mol   reaction energy +123 ± 2 kJ/mol
→ N=C1CSCC=C1Cl: Ea = 305 ± 2 kJ/mol   reaction energy +12 ± 2 kJ/mol
→ NC1C=[S+][CH-]C=C1Cl: Ea = 330 ± 9 kJ/mol   reaction energy +127 ± 2 kJ/mol
C=CC(OC/C=C/[N+](=O)[O-])c1ccc(C(F)(F)F)cc1
→ C=CC(OC/C=C/ON=O)c1ccc(C(F)(F)F)cc1: Ea = 264 ± 6 kJ/mol   reaction energy +7 ± 6 kJ/mol
C=CCOC/C=C/CCO
→ C=CC.O=C/C=C/CCO: Ea = 190 ± 2 kJ/mol   reaction energy -8 ± 2 kJ/mol
→ OCCC1C=COCCC1: Ea = 200 ± 2 kJ/mol   reaction energy -86 ± 2 kJ/mol
→ C=C/C=C/COCC=C.O: Ea = 292 ± 2 kJ/mol   reaction energy +37 ± 2 kJ/mol
→ C/C=C/CCO.C=CC=O: Ea = 317 ± 9 kJ/mol   reaction energy -7 ± 2 kJ/mol
→ CC1COC/C1=C/CCO: Ea = 387 ± 2 kJ/mol   reaction energy -91 ± 2 kJ/mol
→ C=CCOC/C=C/C.C=O: Ea = 395 ± 2 kJ/mol   reaction energy +78 ± 2 kJ/mol
NCOC(N)(CO)C[SiH3]
→ N/C(=C/[SiH3])CO.NCO: Ea = 187 ± 3 kJ/mol   reaction energy +72 ± 3 kJ/mol
→ NCOC1(N)CO[SiH2]C1.[H][H]: Ea = 190 ± 3 kJ/mol   reaction energy -29 ± 3 kJ/mol
→ N=C(CO)C[SiH3].NCO: Ea = 235 ± 3 kJ/mol   reaction energy +56 ± 3 kJ/mol
→ C=N.NC(O)(CO)C[SiH3]: Ea = 243 ± 3 kJ/mol   reaction energy +74 ± 3 kJ/mol
→ CC(N)(CO)OCN[SiH3]: Ea = 263 ± 3 kJ/mol   reaction energy -47 ± 3 kJ/mol
→ CC(N)(CO[SiH3])OCN: Ea = 280 ± 3 kJ/mol   reaction energy -76 ± 3 kJ/mol
→ N.NCO/C(=C\[SiH3])CO: Ea = 296 ± 3 kJ/mol   reaction energy +88 ± 3 kJ/mol
→ NCOC([NH3+])([CH-]O)C[SiH3]: Ea = 328 ± 3 kJ/mol   reaction energy +276 ± 3 kJ/mol
NN/C(N=O)=C(/N)CC=O
→ N=C(CC=O)/C(=N\O)NN: Ea = 38 ± 3 kJ/mol   reaction energy -44 ± 3 kJ/mol
→ NN/C(N=O)=C(N)\C=C/O: Ea = 107 ± 3 kJ/mol   reaction energy +12 ± 3 kJ/mol
→ N/N=C(\N=O)C(N)CC=O: Ea = 291 ± 9 kJ/mol   reaction energy +10 ± 9 kJ/mol
CP(O)C(C)(C)C#N
→ C=PO.CC(C)=C=N: Ea = 247 ± 2 kJ/mol   reaction energy +231 ± 2 kJ/mol
→ CC(C)C#N.CP=O: Ea = 313 ± 2 kJ/mol   reaction energy +98 ± 2 kJ/mol
→ CC1(C)[C]NCP1O: Ea = 345 ± 2 kJ/mol   reaction energy +173 ± 2 kJ/mol
C/C=C\B(N)OCC
→ C/C=C\B(N)O.C=C: Ea = 302 ± 2 kJ/mol   reaction energy +67 ± 2 kJ/mol
→ CCOB1NC1CC: Ea = 355 ± 2 kJ/mol   reaction energy +162 ± 2 kJ/mol